Calculated start, saddle point and product (electronic energies, gas phase; from a machine-learned potential, ±0.6 kcal/mol)

C/N=C1/COC1=O → C=C=NC.O=C=O (retro-[2+2] cycloaddition)

Start (Å)
C -1.41 0.03 -1.45
N -0.93 0.72 -0.26
C 0.08 0.25 0.31
C 0.89 0.63 1.53
O 1.77 -0.51 1.26
C 1.07 -0.90 0.14
O 1.28 -1.82 -0.58
H -1.39 0.74 -2.28
H -0.83 -0.85 -1.71
H -2.45 -0.24 -1.29
H 1.44 1.57 1.46
H 0.39 0.51 2.49

Saddle point (Å), 54.8 kcal/mol above the start
C -1.42 -0.14 -1.42
N -1.08 0.63 -0.23
C -0.03 0.41 0.42
C 0.64 0.90 1.55
O 2.10 -0.62 1.10
C 1.28 -0.78 0.18
O 1.15 -1.46 -0.79
H -1.08 0.40 -2.29
H -0.99 -1.14 -1.43
H -2.51 -0.20 -1.46
H 1.38 1.67 1.46
H 0.48 0.46 2.52

Product (Å), -13.6 kcal/mol from the start
C -1.56 0.12 -1.41
N -1.41 1.07 -0.31
C -0.55 0.96 0.54
C 0.35 0.92 1.50
O 2.86 -1.23 1.10
C 2.17 -1.48 0.20
O 1.50 -1.73 -0.71
H -1.43 0.65 -2.35
H -0.85 -0.71 -1.35
H -2.58 -0.27 -1.39
H 1.29 1.43 1.38
H 0.13 0.41 2.42

Changing bonds at start, saddle and product (Å; atoms numbered as listed): C3–C6 1.53, 1.79, 3.67; C4–O5 1.47, 2.15, 3.33